Easiest reactions found, calculated (electronic energies, gas phase; reactants and products apart; closed-shell steps only)

CC(=N)/N=C/O.SNCCCl
→ CC(=N)NC(O)N(S)CCCl: Ea = 158 ± 3 kJ/mol, ΔE = -72 ± 3 kJ/mol  (addition)


CCOP(C)C
→ C=PC.CCO: Ea = 259 ± 2 kJ/mol, ΔE = +166 ± 2 kJ/mol  (loss of ethanol)
→ C=C.CP(C)O: Ea = 284 ± 2 kJ/mol, ΔE = +67 ± 2 kJ/mol  (loss of ethylene)
→ CC=O.CPC: Ea = 335 ± 2 kJ/mol, ΔE = +107 ± 2 kJ/mol  (loss of acetaldehyde)
→ C.C=POCC: Ea = 379 ± 2 kJ/mol, ΔE = +96 ± 2 kJ/mol  (loss of methane)
→ C.CP1CCO1: Ea = 425 ± 2 kJ/mol, ΔE = +88 ± 2 kJ/mol  (loss of methane)
→ C=O.CP(C)C: Ea = 445 ± 2 kJ/mol, ΔE = +116 ± 2 kJ/mol  (loss of formaldehyde)
→ C=COP(C)C.[H][H]: Ea = 470 ± 2 kJ/mol, ΔE = +146 ± 2 kJ/mol  (loss of hydrogen)


COC1(C)OC1=N
→ C=C(OC)C(N)=O: Ea = 104 ± 2 kJ/mol, ΔE = -139 ± 2 kJ/mol
→ C=C(OC)C(=N)O: Ea = 126 ± 2 kJ/mol, ΔE = -71 ± 2 kJ/mol
→ COC(C)=O.[C-]#[NH+]: Ea = 129 ± 2 kJ/mol, ΔE = -49 ± 2 kJ/mol  (retro-[2+1] cycloaddition)
→ COC(=N)C(C)=O: Ea = 153 ± 2 kJ/mol, ΔE = -125 ± 2 kJ/mol
→ CNC(=O)C(C)=O: Ea = 174 ± 2 kJ/mol, ΔE = -203 ± 2 kJ/mol


C[Si](C)(C)/C=C(\N)[O-]
→ C[Si](C)(C)CC(=N)[O-]: Ea = 172 ± 2 kJ/mol, ΔE = -27 ± 2 kJ/mol  ([1,3] hydrogen shift)
→ C[Si](C)(C)/[C-]=C(\N)O: Ea = 257 ± 2 kJ/mol, ΔE = +175 ± 2 kJ/mol  ([1,3] hydrogen shift)


CC#CC(CCl)CCC
→ C=C=C1CC1CCC.Cl: Ea = 301 ± 3 kJ/mol, ΔE = +152 ± 3 kJ/mol  (loss of hydrogen chloride)
→ C#CC.CCC/C=C/Cl: Ea = 469 ± 3 kJ/mol, ΔE = +116 ± 3 kJ/mol


CC1=COC(=C=O)O1
→ C=C=COC(O)=C=O: Ea = 335 ± 1 kJ/mol, ΔE = +89 ± 2 kJ/mol